Calculated barriers for different R in [R]CC(=O)F with methanethiol (electronic energies, gas phase; reactants and products apart; closed-shell steps only; lowest routes found; ±2 kJ/mol)

R = hydroxymethyl: CS.O=C(F)CCO → F.O=C(CS)CCO

R,barrier / kJ/mol,reaction energy / kJ/mol
fluoro,276,3
hydroxymethyl,281,12
chloro,287,2
methyl,288,16
bromo,289,-1